Calculated relative energies of isomers, kcal/mol (electronic energies, gas phase; best shapes found; ±0.6 kcal/mol)

isomer,energy
O/N=C/B(O)O,0.0
O=NCB(O)O,14.2
[CH]N(O)B(O)O,24.0

isomer,energy
C[C@H]1CCC(N)(N)C[C@@H]1P,0.0
CC[C@H](C)[C@@H](P)CC(=N)N,10.7
CC(C=P)CCC(C)(N)N,21.1

isomer,energy
C/C=C/C(=C/N)CC,0.0
C=CCC(C=N)CC,6.4
C=CC/C(=C/N)CC,6.7
C=C/C=C(\CC)CN,7.2
CC[C@]1(C=N)C[C@@H]1C,7.8

isomer,energy
C/N=C1\C[C@H](C)[C@H](S)C1=N,0.0
C/N=C1\CCCC(S)C1=N,0.1
C/N=C1\C=CCC1(N)CS,4.3
C=CCC(=N\C)/C(N)=C/S,17.6

isomer,energy
C[C@H]1NO[C@](C)(C#N)S1,0.0
C[C@@H]1S[C@]2(C)ON1C2=N,21.2
CC(=S)NOC(C)=C=N,34.3
CC(=C=N)SC(C)N=O,36.8

isomer,energy
C=C1[C@H](C)SC[C@@]1(C)CN,0.0
C/C=C(/C)C(C)(C=N)CS,16.0
C/C=C(/C)C(C)(C=S)CN,20.9

isomer,energy
C=NC1=C(C)SC(=O)C1,0.0
C=C1SC(=O)C/C1=N\C,2.9
CC(=S)C1=CC(=O)CN1,3.6
C/N=C(\C=C=O)C(C)=S,21.6
C=N/C(=C\C=O)C(C)=S,29.8
C=C([S-])/C(=C/C#[O+])NC,41.6
CN1C2=CC(=O)SC21C,50.4

isomer,energy
C/C=C1/SC1(C)C(=O)F,0.0
CC#CC(C)(S)C(=O)F,11.6
CC#C[C@]1(C)S[C@@]1(O)F,28.0
CC#C[C@]1(C)S[C@]1(O)F,28.6
C=C=C1[C@](O)(F)[C@@]1(C)S,52.4

isomer,energy
N#CC(=O)C(F)(F)CO,0.0
O=NC1=COCC1(F)F,45.1
O=N/C=C1/OCC1(F)F,64.9
O=NC#CCC(O)(F)F,65.5
O=NC(F)=C=C(F)CO,85.5
O=NC#CC(F)(F)CO,86.3
ON=C=C1C(O)C1(F)F,86.5

isomer,energy
C/C(C#CC=O)=[NH+]\[S-],0.0
CC1(C#CC=O)NS1,9.1
CC(=C=C=C[O-])[S+]=N,13.5